Calculated reaction energies (electronic energies, gas phase; reactants and products apart; closed-shell steps only; machine-learned potential, ±3 kJ/mol)

reaction, reaction energy (kJ/mol)
CN1NC1(C)NC#N -> C/C(=N\C#N)N(C)N | -91
CN1NC1(C)NC#N -> C[N-]N/C(C)=[NH+]/C#N | +29
CN1NC1(C)NC#N -> C=NC(C)(N)NC#N | -128
CN1NC1(C)NC#N -> CC(=N)N(C)N=C=N | -32
CN1NC1(C)NC#N -> C/N=C(\C)NN=C=N | +3
CN1NC1(C)NC#N -> CC1=NN1C.N#CN | +120
CN1NC1(C)NC#N -> CN1NC1(C)N=C=N | +17
C/N=N/CCN.CN/C=C/N=O -> C=NN(CCN)C(CNC)N=O | -15
C/N=N/CCN.CN/C=C/N=O -> CNC(CN=O)N(C)/N=C/CN | -33
C/N=N/CCN.CN/C=C/N=O -> CNC/C=N\OC/N=N/CCN | -58
C=NCC(CC)CCC -> C/C=C\CCC.C=NC | +100
C=NCC(CC)CCC -> C/C=C/CCC.C=NC | +95
C=NCC(CC)CCC -> C=NC.CC/C=C\CC | +101
C=NCC(CC)CCC -> CC[C@@H]1CNC[C@@H]1CC | -46
C=NCC(CC)CCC -> C=C.C=NCC(C)CC | +104
C=NCC(CC)CCC -> CCC[C@@H]1CNC[C@@H]1C | -48
C=NCC(CC)CCC -> C.C=CC(CC)CN=C | +90